Computed reactant, transition state and product (gas phase, electronic energies; ±3 kJ/mol)

N=CCOc1ccccc1.[F-] → F.[NH-]/C=C/Oc1ccccc1 (hydrogen transfer between molecules)

20
reactant, positions in Å
C 0.847 0.055 -2.269
C 1.627 0.542 -1.103
N 0.960 -1.133 -2.727
O 0.766 1.197 -0.148
C -0.064 0.439 0.590
C -0.861 1.129 1.514
C -1.746 0.446 2.329
C -1.860 -0.942 2.247
C -1.071 -1.624 1.331
C -0.174 -0.952 0.501
H 0.221 0.816 -2.741
H 2.169 -0.275 -0.624
H 2.324 1.346 -1.517
H 0.411 -1.225 -3.579
H -0.757 2.204 1.569
H -2.351 0.997 3.037
H -2.552 -1.477 2.881
H -1.147 -2.700 1.249
H 0.413 -1.503 -0.217
F 3.085 2.402 -2.368

20
transition state, 8 kJ/mol above the reactant
C 0.872 -0.045 -2.261
C 1.606 0.463 -1.124
N 1.192 -1.105 -2.926
O 0.743 1.164 -0.192
C -0.099 0.441 0.562
C -0.872 1.158 1.489
C -1.767 0.504 2.319
C -1.915 -0.882 2.250
C -1.150 -1.591 1.333
C -0.246 -0.950 0.489
H 0.044 0.602 -2.577
H 2.187 -0.299 -0.603
H 2.481 1.449 -1.600
H 0.608 -1.168 -3.756
H -0.743 2.230 1.534
H -2.352 1.077 3.026
H -2.614 -1.394 2.898
H -1.254 -2.666 1.265
H 0.330 -1.515 -0.226
F 3.189 2.270 -1.946

20
product, +7 kJ/mol relative to the reactant
C 0.891 -0.070 -2.256
C 1.582 0.420 -1.110
N 1.257 -1.089 -2.980
O 0.730 1.140 -0.186
C -0.118 0.428 0.574
C -0.884 1.152 1.499
C -1.781 0.506 2.333
C -1.939 -0.878 2.269
C -1.183 -1.595 1.349
C -0.276 -0.961 0.501
H 0.029 0.548 -2.541
H 2.210 -0.299 -0.585
H 2.579 1.552 -1.677
H 0.675 -1.126 -3.812
H -0.748 2.225 1.540
H -2.363 1.085 3.040
H -2.639 -1.384 2.919
H -1.296 -2.669 1.281
H 0.293 -1.527 -0.220
F 3.217 2.286 -1.986

Changing bonds at start, saddle and product (Å; atoms numbered as listed): C2–H13 1.14, 1.40, 1.61; H13–F20 1.56, 1.14, 1.02


C[Si](C)(C)CC=N.[Br-] → C=C[NH-].C[Si](C)(C)Br (substitution at silicon)

21
reactant, positions in Å
C -1.490 -0.658 -1.581
C -0.517 -1.196 -0.600
N -1.333 -0.500 -2.842
Si 0.371 0.187 0.332
C 1.537 1.020 -0.890
C -0.846 1.449 0.961
C 1.351 -0.564 1.726
H -2.441 -0.328 -1.162
H -1.034 -1.775 0.173
H 0.235 -1.812 -1.101
H -0.408 -0.843 -3.107
H 0.990 1.383 -1.763
H 2.305 0.328 -1.239
H 2.041 1.874 -0.433
H -1.405 1.907 0.144
H -0.328 2.245 1.502
H -1.546 0.955 1.639
H 1.917 0.197 2.268
H 0.654 -1.048 2.413
H 2.055 -1.312 1.357
Br -2.242 -1.674 2.621

21
transition state, 169 kJ/mol above the reactant
C -0.876 -1.756 -1.932
C 0.141 -1.904 -0.987
N -0.892 -1.153 -3.111
Si -0.192 0.486 0.802
C 0.095 1.179 -0.896
C -0.421 2.003 1.913
C 1.209 -0.424 1.639
H -1.854 -2.131 -1.614
H -0.013 -2.574 -0.150
H 1.169 -1.678 -1.261
H 0.064 -0.855 -3.323
H -0.529 0.702 -1.655
H 1.133 0.976 -1.173
H -0.067 2.260 -0.907
H -1.269 2.601 1.577
H 0.473 2.634 1.873
H -0.597 1.724 2.953
H 2.058 0.262 1.725
H 0.904 -0.697 2.651
H 1.520 -1.315 1.106
Br -2.191 -0.505 1.183

21
product, +149 kJ/mol relative to the reactant
C 0.287 -2.478 -1.470
C 1.133 -3.255 -0.699
N 0.467 -1.302 -2.080
Si -0.730 1.088 0.683
C -0.739 1.516 -1.111
C -0.668 2.627 1.750
C 0.601 -0.094 1.179
H -0.727 -2.877 -1.583
H 0.795 -4.200 -0.298
H 2.167 -2.968 -0.534
H 1.440 -1.020 -1.927
H -0.617 0.589 -1.689
H 0.116 2.161 -1.332
H -1.652 2.043 -1.393
H -1.496 3.297 1.517
H 0.268 3.164 1.575
H -0.722 2.372 2.809
H 1.572 0.336 0.920
H 0.578 -0.271 2.256
H 0.514 -1.049 0.652
Br -2.723 0.154 1.191

Bond lengths, start to saddle to product (Å; atoms in order): C2–Si4 1.89, 3.00, 4.92; Si4–Br21 3.94, 2.26, 2.26


C=NC(C)(N)N(N)C=O → C=NC(C)=N.[NH3+]/N=C/[O-]

19
reactant, positions in Å
C 1.502 -1.471 0.907
N 1.288 -0.249 1.156
C 0.129 0.424 0.588
C 0.548 1.810 0.127
N -0.812 0.541 1.664
N -0.467 -0.316 -0.591
N -1.873 -0.323 -0.688
C 0.248 -0.562 -1.728
O 1.442 -0.407 -1.862
H 0.887 -2.077 0.242
H 2.354 -1.944 1.379
H 1.010 2.324 0.965
H 1.254 1.737 -0.694
H -0.333 2.366 -0.192
H -0.986 -0.366 2.075
H -1.692 0.890 1.311
H -2.210 -1.275 -0.722
H -2.169 0.159 -1.525
H -0.396 -0.954 -2.533

19
transition state, 126 kJ/mol above the reactant
C 1.901 -1.084 1.079
N 1.297 -0.156 1.706
C 0.269 0.536 1.105
C 0.650 1.595 0.132
N -0.951 0.453 1.563
N -0.630 -0.945 -0.788
N -1.950 -0.436 -0.553
C -0.116 -0.528 -1.947
O 1.058 -0.681 -2.285
H 1.617 -1.387 0.072
H 2.721 -1.580 1.586
H 1.207 2.363 0.670
H 1.290 1.180 -0.646
H -0.237 2.046 -0.304
H -1.025 -0.269 2.273
H -1.685 0.217 0.617
H -2.599 -1.208 -0.460
H -2.275 0.158 -1.320
H -0.817 0.026 -2.621

19
product, +91 kJ/mol relative to the reactant
C 1.985 -0.816 1.133
N 1.392 0.092 1.800
C 0.274 0.709 1.227
C 0.567 1.733 0.181
N -0.920 0.478 1.629
N -0.711 -1.334 -0.897
N -1.976 -0.674 -0.668
C -0.071 -0.735 -1.911
O 1.085 -0.963 -2.246
H 1.668 -1.142 0.141
H 2.849 -1.289 1.585
H 1.210 2.503 0.605
H 1.105 1.272 -0.647
H -0.354 2.190 -0.170
H -0.896 -0.222 2.370
H -1.885 -0.119 0.215
H -2.703 -1.375 -0.566
H -2.231 -0.044 -1.436
H -0.664 0.041 -2.465

Bond lengths, start to saddle to product (Å; atoms in order): C3–N6 1.51, 2.57, 3.11; N5–H16 1.01, 1.22, 1.81; N7–H16 2.34, 1.37, 1.05